Computed activation energies (electronic energies, gas phase; relative to separate molecules; closed-shell steps only)

C=C[n:1]1c(C)[nH+][c-][cH:2]1 → C=C/[N:1]=C(\C)NC#[CH:2] (ring opening): broken N1–C2; barrier 27 ± 1 kcal/mol

C=Cn1c[c-:1][nH+:2]c1C → C=Cn1c[cH:1][n:2]c1C ([1,2] hydrogen shift): broken N2–H3; formed C1–H3; barrier 42 ± 1 kcal/mol

C=Cn1c[c-][nH+:1][c:2]1C → C=CN1C=C=[N:1][CH:2]1C ([1,2] hydrogen shift): broken N1–H3; formed C2–H3; barrier 66 ± 1 kcal/mol

C=C[n:1]1c[c-][nH+:2][c:3]1C → C=C/[N:1]=C/[C]/[N:2]=[CH:3]\C (rearrangement): broken N1–C3, N2–H4; formed C3–H4; barrier 114 ± 1 kcal/mol

C[BH:3]N1CC1.C[O:1][C:2](=S)CP → C[O:1][B:3](C)N1CC1.PC[CH:2]=S (exchange): broken O1–C2, B3–H4; formed O1–B3, C2–H4; barrier 30 ± 1 kcal/mol

O[CH:3]1/C(=C(\F)[OH:1])[CH2:2]1 → O/[CH:3]=C(/C(F)=[O:1])[CH3:2] (rearrangement): broken O1–H4, C2–C3; formed C2–H4; barrier 37 ± 2 kcal/mol

COC[C:1]1(C)N=C(C)[CH2:2]1 → COC/[C:1](C)=N\C(C)=[CH2:2] (ring opening): broken C1–C2; barrier 38 ± 1 kcal/mol

COC[C:1]1(C)[CH2:2][C:3](C)=[N:4]1 → COC[C:1](C)=[CH2:2].C[C:3]#[N:4] (retro-[2+2] cycloaddition): broken C1–N4, C2–C3; barrier 74 ± 1 kcal/mol

COC[C:1]1([CH3:2])CC(C)=[N:3]1 → COC[C:1](CC(C)=[NH:3])=[CH2:2] (rearrangement): broken C1–N3, C2–H4; formed N3–H4; barrier 78 ± 1 kcal/mol

C=CC(=[O:1])[O:2][NH:3][CH3:4] → C=CC([OH:1])=[O:2].[NH:3]=[CH2:4] (fragmentation): broken O2–N3, C4–H5; formed O1–H5; barrier 44 ± 1 kcal/mol

C=[CH:1]C(ONC)=[O:2] → C=[C:1]=C(ONC)[OH:2] ([1,3] hydrogen shift): broken C1–H3; formed O2–H3; barrier 80 ± 1 kcal/mol

CC1CNC([NH:2]N)=[CH:1]1 → CC1CN/C(=[N:2]\N)[CH2:1]1 ([1,3] hydrogen shift): broken N2–H3; formed C1–H3; barrier 62 ± 1 kcal/mol

C[CH:1]1C=C(NN)[NH:2]C1 → C[C:1]1=C[C-](NN)[NH2+:2]C1 (hydrogen shift): broken C1–H3; formed N2–H3; barrier 74 ± 1 kcal/mol

CC1C=[C:1]([NH:2]N)[NH:3]C1 → CC(C=[C:1]=[N:2]N)C[NH2:3] (rearrangement): broken C1–N3, N2–H4; formed N3–H4; barrier 76 ± 1 kcal/mol

CC1C[NH:2]C(NN)=[CH:1]1 → CC1C[N:2]=C(NN)[CH2:1]1 (rearrangement): broken N2–H3; formed C1–H3; barrier 78 ± 1 kcal/mol

C=C[C:1](=O)[O:2][SiH:3](C)CCC → C=C[CH:1]=O.CCC[Si:3](C)=[O:2] (fragmentation): broken C1–O2, Si3–H4; formed C1–H4; barrier 61 ± 1 kcal/mol

C=[CH:1][C:2](=O)[O:3][SiH](C)CCC → C=[C:1]=[C:2]=O.CCC[SiH](C)[OH:3] (fragmentation): broken C1–H4, C2–O3; formed O3–H4; barrier 81 ± 1 kcal/mol

C=C[C@H:1](F)[C@:2](CC)(C[SiH2]N)[NH2:3] → C=C[CH2:1]F.CC[C:2](C[SiH2]N)=[NH:3] (fragmentation): broken C1–C2, N3–H4; formed C1–H4; barrier 96 ± 1 kcal/mol

C=CCC(CC)([CH:1]=[S:2])[NH:3][CH3:4] → C=CCC(CC)([CH2:1][SH:2])[N:3]=[CH2:4] (rearrangement): broken N3–H5, C4–H6; formed C1–H5, S2–H6; barrier 59 ± 1 kcal/mol

C=CCC(CC)([CH:1]=[S:2])[NH:3]C → C=CC[C@@]1(CC)[C@H:1]([SH:2])[N:3]1C (rearrangement): broken N3–H4; formed C1–N3, S2–H4; barrier 62 ± 2 kcal/mol

CCC(C=S)(C[CH:2]=[CH2:1])[NH:3]C → CCC1(C=S)C[CH2:2][CH2:1][N:3]1C (rearrangement): broken N3–H4; formed C1–N3, C2–H4; barrier 102 ± 1 kcal/mol

C=CC[C:1](C=S)([CH2:2]C)[NH:3]C → C=CC/[C:1](C=S)=[N:3]/C.C[CH3:2] (loss of ethane): broken C1–C2, N3–H4; formed C2–H4; barrier 104 ± 1 kcal/mol

C=[C:1]=C1[C@@H](N)[C@H](F)N1[SH:2] → C=[CH:1]C1=[N+]([S-:2])[C@@H](F)[C@@H]1N ([1,4] hydrogen shift): broken S2–H3; formed C1–H3; barrier 27 ± 1 kcal/mol

F[C@@H]1N(S)[C:2](=C=[CH2:1])[C@H:3]1[NH2:4] → FC(N(S)[C:2]#C[CH3:1])[CH:3]=[NH:4] (rearrangement): broken C2–C3, N4–H5; formed C1–H5; barrier 50 ± 1 kcal/mol

C(/C=[CH:5]\[SH:6])#[CH:4].N1SS[C:2]2=[CH:1][B:3]12 → C1=C[CH:5]2[CH:1]3[C:2]4(SSN[B-:3]34[SH+:6]2)[CH:4]=1 (two become one): formed C1–C5, C2–C4, B3–S6; barrier 23 ± 1 kcal/mol

N[CH2:1][O:2][C:3](O)(C#[C:4]Cl)CP → N[CH:1]=[O:2].O[C:3](=C=[CH:4]Cl)CP (fragmentation): broken C1–H5, O2–C3; formed C4–H5; barrier 41 ± 1 kcal/mol

NC[O:1][C:2](C#CCl)(CP)[OH:3] → NC[OH:1].PC[C:2](C#CCl)=[O:3] (fragmentation): broken O1–C2, O3–H4; formed O1–H4; barrier 45 ± 1 kcal/mol

OC(C#CCl)(CP)[O:3][CH2:2][NH2:1] → OC(C#CCl)(CP)[OH:3].[NH:1]=[CH2:2] (fragmentation): broken N1–H4, C2–O3; formed O3–H4; barrier 51 ± 1 kcal/mol

NCO[C:1](CP)([OH:2])[C:3]#CCl → ClC#[CH:3].NCO[C:1](CP)=[O:2] (fragmentation): broken C1–C3, O2–H4; formed C3–H4; barrier 55 ± 1 kcal/mol